Calculated reaction energies (electronic energies, gas phase; reactants and products apart)

product, reaction energy (kcal/mol)

From B.Fc1ccco1
B[C@H]1C=C[C@H](F)O1	-22.3 ± 0.5  (addition)
FC12[BH2-][O+]1CC=C2	-21.2 ± 0.5

From B.N#Cc1ccc(-c2ccco2)cc1
BC1(c2ccc(C#N)cc2)CC=CO1	-9.8 ± 1.0  (addition)
BC1(c2ccc(C#N)cc2)C=CCO1	-6.4 ± 1.0  (addition)
N#C[C@@H]1C=C[C@@]2([BH2-][C@]23C=CC=[O+]3)C=C1	6.8 ± 1.0

From B.CP(C)c1ccco1
BC1CC=C(P(C)C)O1	-13.3 ± 0.6  (addition)
B[C@H]1C=CO[C@@H]1P(C)C	-11.5 ± 0.6  (addition)
Bc1ccoc1P(C)C.[H][H]	-6.4 ± 0.6
B[C@H]1C=C[C@H](P(C)C)O1	-7.3 ± 0.6  (addition)
CP(C)[BH2-]C1=[O+]CC=C1	-18.3 ± 0.6

From B.COc1ccc(-c2ccco2)cc1
BC1C=CO/C1=C1\C=CC(OC)=CC1	10.9 ± 1.0  (addition)
C[O+]1[BH2-][C@@]12C=C[C@@H](c1ccco1)C=C2	4.5 ± 1.0

From B.c1coc(C2CCC2)c1
B[C@H]1C=CO[C@@H]1C1CCC1	-12.2 ± 0.7  (addition)
BC1C=C(C2CCC2)OC1	-12.6 ± 0.7  (addition)
B[C@H]1C=C[C@H](C2CCC2)O1	-9.1 ± 0.7  (addition)
BCCCCc1ccco1	-36.5 ± 0.7
[BH3-]C1(C2=[O+]CC=C2)CCC1	-0.3 ± 0.7  (addition)

From B.CC(C)c1ccco1
B[C@H]1C=CO[C@@H]1C(C)C	-14.6 ± 0.6  (addition)
BC1CC=C(C(C)C)O1	-14.4 ± 0.6  (addition)
BC1C=C(C(C)C)OC1	-12.5 ± 0.6  (addition)
BC1(C(C)C)CC=CO1	-12.6 ± 0.6  (addition)
B[C@H]1C=C[C@H](C(C)C)O1	-9.2 ± 0.6  (addition)

From B.c1ccoc1
BC1CC=CO1	-13.2 ± 0.4  (addition)
BC1C=COC1	-11.7 ± 0.4  (addition)
BC1C=CCO1	-9.3 ± 0.4  (addition)
[BH3-]C1=C[O+]=CC1	28.1 ± 0.4  (addition)

From B.Clc1ccco1
BC1CC=C(Cl)O1	-15.7 ± 0.5  (addition)
BC1C=C(Cl)OC1	-13.6 ± 0.5  (addition)
Bc1ccc(Cl)o1.[H][H]	-10.6 ± 0.5
Bc1ccoc1Cl.[H][H]	-8.0 ± 0.5
Bc1coc(Cl)c1.[H][H]	-7.5 ± 0.5
B[C@H]1C=C[C@H](Cl)O1	-18.6 ± 0.5  (addition)
Cl[BH2-]C1=[O+]CC=C1	-38.0 ± 0.5

From FB(F)F.FC(F)c1ccco1
FB(F)[C@H]1C=CO[C@]1(F)C(F)F	28.6 ± 0.8
F/C=C\C=C(/OB(F)F)C(F)F	16.9 ± 0.8
F.FB(F)C(F)(F)c1ccco1	39.0 ± 0.8

From C1=CCC=C1.c1coc(-c2ccco2)c1
C1=C[C@H]2[C@H]3C=C[C@](c4ccco4)(O3)[C@H]2C1	-7.3 ± 0.6  ([4+2] cycloaddition)
C1=C[C@H]([C@H]2C=CCC2)OC=1c1ccco1	40.9 ± 0.6  (addition)

From C1=CCC=C1.[SiH3]c1ccco1
[SiH3]C1=C[C@H]2[C@@H](O1)[C@@H]1C=C[C@H]2C1	-13.5 ± 0.8  ([4+2] cycloaddition)
[SiH3][C@]12OC=C[C@H]1[C@H]1C=C[C@@H]2C1	-8.3 ± 0.8  ([4+2] cycloaddition)
C1=CC([SiH2]c2ccco2)CC1	-26.9 ± 0.8  (addition)
[SiH3]C1=CCC(C2C=CC=C2)O1	-7.6 ± 0.8  (addition)
[SiH3]C1(C2C=CC=C2)CC=CO1	-2.1 ± 0.8  (addition)
[SiH3]c1cc(C2C=CCC2)co1	-20.6 ± 0.8  (addition)

From C1=CCC=C1.Sc1ccco1
S=C1OC=C[C@H]1[C@@H]1C=CCC1	-17.2 ± 0.8  (addition)
S[C@]12C=C[C@H](O1)[C@H]1C=CC[C@H]12	-11.4 ± 0.8  ([4+2] cycloaddition)
S=C1OC=CC1C1CC=CC1	-17.2 ± 0.8  (addition)
SC1(C2C=CC=C2)CC=CO1	-9.4 ± 0.8  (addition)
Sc1cc(C2C=CCC2)co1	-20.7 ± 0.8  (addition)